Calculated relative energies of isomers, eV (gas phase, electronic energies; best shapes found; from a machine-learned potential, ±0.03 eV)

isomer,energy
C=C(CF)CC([O-])C1CC1,0.00
C=C([CH-]C(O)C1CC1)CF,0.50
C=C([CH-]F)CC(O)C1CC1,0.57
C=C(CF)CC1[CH-]CCO1,0.86
[CH-]=C(CF)CC(O)C1CC1,0.87
C=C(CF)CC(O)[C-]1CC1,1.41

---

isomer,energy
NC(Cl)CCCCF,0.00
NCC(Cl)CCCF,0.16
NCC(CCl)CCF,0.30
[NH3+]C[C-](Cl)CCCF,2.88